Easiest reactions found, calculated (gas phase, electronic energies; products apart; closed-shell steps only)

Reactions of NC(=O)CN(C=O)CCl
* N/C(O)=C/N(C=O)CCl, reaction energy 86 ± 3 kJ/mol, activation energy 197 ± 3 kJ/mol
* N=C(O)CN(C=O)CCl, reaction energy 59 ± 3 kJ/mol, activation energy 205 ± 3 kJ/mol  ([1,3] hydrogen shift)
* N/C(O)=C\N(C=O)CCl, reaction energy 97 ± 3 kJ/mol, activation energy 257 ± 3 kJ/mol  ([1,3] hydrogen shift)
* O=C1CN(CCl)C(O)N1, reaction energy 24 ± 3 kJ/mol, activation energy 273 ± 3 kJ/mol
* NC(=O)C/N=C/OCCl, reaction energy 72 ± 3 kJ/mol, activation energy 319 ± 3 kJ/mol  ([1,3] shift of a group)
* CN(C=O)CCl.N=C=O, reaction energy 73 ± 3 kJ/mol, activation energy 370 ± 3 kJ/mol  (loss of isocyanic acid)
Reactions of C=CCN(C)C=O
* C/C=C\N(C)C=O, reaction energy -9 ± 2 kJ/mol, activation energy 203 ± 2 kJ/mol
* C=CCO/C=N/C, reaction energy 74 ± 2 kJ/mol, activation energy 235 ± 2 kJ/mol  ([3,3] sigmatropic shift)
* C=CC.C=NC=O, reaction energy 121 ± 2 kJ/mol, activation energy 249 ± 2 kJ/mol  (loss of propene)
* C=CCO/C=N\C, reaction energy 89 ± 2 kJ/mol, activation energy 265 ± 2 kJ/mol  ([3,3] sigmatropic shift)
* C=CC.CN=C=O, reaction energy 37 ± 2 kJ/mol, activation energy 289 ± 2 kJ/mol  (loss of propene)
* CN1C=CCC1O, reaction energy 15 ± 2 kJ/mol, activation energy 299 ± 2 kJ/mol
* CN1CC1CC=O, reaction energy 102 ± 2 kJ/mol, activation energy 299 ± 2 kJ/mol
* CN1CC=CC1O, reaction energy 28 ± 2 kJ/mol, activation energy 328 ± 2 kJ/mol
* C=CCNC.[C-]#[O+], reaction energy 73 ± 2 kJ/mol, activation energy 352 ± 2 kJ/mol  (loss of carbon monoxide)
* C/N=C\O.C=C=C, reaction energy 191 ± 2 kJ/mol, activation energy 354 ± 2 kJ/mol
* C=C/C=N\C.C=O, reaction energy 166 ± 2 kJ/mol, activation energy 385 ± 2 kJ/mol  (loss of formaldehyde)
* CC1CN=COC1, reaction energy -19 ± 2 kJ/mol, activation energy 406 ± 2 kJ/mol
Reactions of COC(=O)CN(C=O)CC1CC1
* C=CCCN(C=O)CC(=O)OC, reaction energy -18 ± 4 kJ/mol, activation energy 299 ± 9 kJ/mol
* CC/C=C/N(C=O)CC(=O)OC, reaction energy -34 ± 4 kJ/mol, activation energy 316 ± 9 kJ/mol
* CO.O=C=CN(C=O)CC1CC1, reaction energy 191 ± 4 kJ/mol, activation energy 327 ± 4 kJ/mol  (loss of methanol)
* COC1CN(CC2CC2)C(=O)O1, reaction energy 5 ± 4 kJ/mol, activation energy 347 ± 4 kJ/mol
* COC(=O)CNCC1CC1.[C-]#[O+], reaction energy 76 ± 4 kJ/mol, activation energy 356 ± 4 kJ/mol  (loss of carbon monoxide)